Calculated barriers (electronic energies, gas phase; from a machine-learned potential, ±3 kJ/mol)

reaction, barrier (kJ/mol)
C=C1SCN=C([SiH3])C1=C>>[SiH3]C1=NCSC2=C1CC2,185
C=C1SCN=C([SiH3])C1=C>>C=NC1([SiH3])CC(=S)C1=C,219
C=C1SCN=C([SiH3])C1=C>>C=C1SC=NC([SiH3])=C1C,231